Computed reactions, easiest found (electronic energies, gas phase; reactants and products apart; closed-shell steps only)

From CCC=C=O.CC[C@H]1C[C@@H]1Cl
- CC[C@@H](C=O)CC[C@H]1C[C@@H]1Cl: barrier 2.68 ± 0.03 eV; reaction energy -0.97 ± 0.03 eV  (addition)
- CCCC(=O)[C@]1(CC)C[C@@H]1Cl: barrier 2.76 ± 0.03 eV; reaction energy -1.32 ± 0.03 eV  (addition)
- CC[C@@H]1[C@@H](Cl)[C@@H]1[C@@H]([C]O)CC: barrier 3.16 ± 0.03 eV; reaction energy +1.22 ± 0.03 eV  (addition)

From CC#C/C(Cl)=C\Cl
- CC(Cl)=C=C=CCl: barrier 2.91 ± 0.02 eV; reaction energy +0.40 ± 0.02 eV  ([1,3] shift of a group)
- C=C=C=C=CCl.Cl: barrier 3.09 ± 0.02 eV; reaction energy +1.59 ± 0.02 eV  (loss of hydrogen chloride)
- C=C=C=C(Cl)CCl: barrier 3.20 ± 0.02 eV; reaction energy +0.47 ± 0.02 eV  ([1,5] hydrogen shift)
- CC#CC#CCl.Cl: barrier 3.27 ± 0.02 eV; reaction energy +1.38 ± 0.02 eV  (loss of hydrogen chloride)
- CC1=C(Cl)C/1=C/Cl: barrier 3.55 ± 0.09 eV; reaction energy +0.94 ± 0.02 eV
- C/C(Cl)=C1C=C/1Cl: barrier 3.69 ± 0.09 eV; reaction energy +1.11 ± 0.02 eV
- C[C@H]1C2=C(Cl)[C@@]21Cl: barrier 4.16 ± 0.02 eV; reaction energy +1.71 ± 0.02 eV

From CC(Cl)C#CN
- CC=C=C=N.Cl: barrier 1.74 ± 0.02 eV; reaction energy +0.77 ± 0.02 eV  (loss of hydrogen chloride)
- CC=C=C(N)Cl: barrier 1.75 ± 0.02 eV; reaction energy -0.06 ± 0.02 eV  ([1,3] shift of a group)
- C=CC#CN.Cl: barrier 1.95 ± 0.02 eV; reaction energy +0.72 ± 0.02 eV  (loss of hydrogen chloride)
- NC#CCCCl: barrier 3.01 ± 0.02 eV; reaction energy -0.01 ± 0.02 eV
- CC(Cl)C=C=N: barrier 3.22 ± 0.02 eV; reaction energy -0.57 ± 0.02 eV

From CC(=N)C12O[S+]1[C-]2C.CC(=O)C#[PH2]
- CC(=O)[C-](P)/[NH+]=C(\C)C12O[S+]1[C-]2C: barrier -0.13 ± 0.04 eV; reaction energy -2.54 ± 0.04 eV  (addition)
- CC(=N)C12O[S+]1[C-]2C.CC(O)=C=P: barrier 0.24 ± 0.04 eV; reaction energy -1.42 ± 0.04 eV
- C/C(O)=C(\P)CC(=N)C12O[S+]1[C-]2C: barrier 0.83 ± 0.04 eV; reaction energy -2.93 ± 0.04 eV  (addition)

From O=CCC1(Cl)CS1
- S=C1COC(Cl)C1: barrier 1.84 ± 0.02 eV; reaction energy -0.26 ± 0.02 eV
- C=C(Cl)CSC=O: barrier 2.06 ± 0.02 eV; reaction energy -0.24 ± 0.02 eV
- O=CC/C(Cl)=C\S: barrier 2.14 ± 0.09 eV; reaction energy +0.01 ± 0.02 eV
- O=CCC(=S)CCl: barrier 2.16 ± 0.02 eV; reaction energy -0.08 ± 0.02 eV
- O=C/C=C(/Cl)CS: barrier 2.35 ± 0.02 eV; reaction energy -0.06 ± 0.02 eV
- O=CC[C-]1C[S+]1Cl: barrier 2.40 ± 0.02 eV; reaction energy +1.68 ± 0.02 eV  ([1,2] shift of a group)
- O=C/C=C(\Cl)CS: barrier 2.42 ± 0.02 eV; reaction energy -0.07 ± 0.02 eV
- O/C=C/C1(Cl)CS1: barrier 2.98 ± 0.02 eV; reaction energy +0.31 ± 0.02 eV  ([1,3] hydrogen shift)

From N/C(=C(\[S-])C#[O+])N1CCO1
- N=C(C(S)=C=O)N1CCO1: barrier 0.38 ± 0.03 eV; reaction energy -0.23 ± 0.03 eV  ([1,4] hydrogen shift)

From O=C1CC(S)C(=O)O1
- O=C1C[C@H]2S[C@@]2(O)O1: barrier 1.60 ± 0.02 eV; reaction energy +0.83 ± 0.02 eV
- O=C(O)CC1SC1=O: barrier 2.27 ± 0.02 eV; reaction energy +0.85 ± 0.02 eV
- O=C1CC(C(=O)O)S1: barrier 2.49 ± 0.02 eV; reaction energy +0.19 ± 0.02 eV
- O=C=CC(S)C(=O)O: barrier 2.66 ± 0.02 eV; reaction energy +1.01 ± 0.02 eV
- C=C(O)OC(=O)C=S: barrier 2.70 ± 0.03 eV; reaction energy +1.81 ± 0.02 eV
- O=C=C(S)CC(=O)O: barrier 2.98 ± 0.02 eV; reaction energy +0.91 ± 0.02 eV
- O=C(CC=S)O[C]O: barrier 3.09 ± 0.02 eV; reaction energy +2.91 ± 0.02 eV
- CC(=O)OC(=O)C=S: barrier 3.90 ± 0.02 eV; reaction energy +1.01 ± 0.02 eV

From BC(C)(CC(=C)CCN)PN
- C=C(C)CC1(C)[BH2-][PH]1=[NH2+].C=N: barrier 2.10 ± 0.03 eV; reaction energy +1.07 ± 0.03 eV
- B[C@]1(PN)CC[C@H](CCN)C1: barrier 4.69 ± 0.04 eV; reaction energy -0.63 ± 0.03 eV

From C/C=C(\S)C(F)(S)OC
- C/C=C(\S)C(=S)OC.F: barrier 1.55 ± 0.03 eV; reaction energy -0.05 ± 0.03 eV  (loss of hydrogen fluoride)
- C/C=C(\S)C(F)=S.CO: barrier 1.77 ± 0.03 eV; reaction energy +0.53 ± 0.03 eV  (loss of methanol)

From CC1(N)CCN=C(N)SN1
- CC1(N)CCNC(=N)SN1: barrier 1.91 ± 0.03 eV; reaction energy +0.05 ± 0.03 eV  ([1,3] hydrogen shift)
- CC(N)(CCN=C=N)NS: barrier 2.14 ± 0.03 eV; reaction energy +0.78 ± 0.03 eV
- CC1=NSC(N)=NCC1.N: barrier 2.23 ± 0.03 eV; reaction energy +0.39 ± 0.03 eV  (loss of ammonia)
- C[C@]12CCN[C@](N)(N1)SN2: barrier 2.52 ± 0.03 eV; reaction energy -0.17 ± 0.03 eV
- CC(=N)CC/N=C(/N)SN: barrier 2.55 ± 0.03 eV; reaction energy +0.29 ± 0.03 eV
- CC1=CCN=C(N)SN1.N: barrier 3.30 ± 0.03 eV; reaction energy +0.79 ± 0.03 eV  (loss of ammonia)
- CC/N=C(/N)S/N=C(/C)N: barrier 3.63 ± 0.03 eV; reaction energy -0.14 ± 0.03 eV

From C=NC(O)(CO)C(=O)C(C)=O
- C#N.CC(=O)/C(O)=C(/O)CO: barrier 1.90 ± 0.03 eV; reaction energy +0.23 ± 0.03 eV  (loss of hydrogen cyanide)
- C=[NH+]C(O)(CO)C(=O)C(=C)[O-]: barrier 1.92 ± 0.03 eV; reaction energy +1.60 ± 0.03 eV  ([1,5] hydrogen shift)
- C/N=C(\O)C(=O)C(C)=O.C=O: barrier 2.01 ± 0.03 eV; reaction energy +0.81 ± 0.03 eV  (loss of formaldehyde)
- CC(=C=O)OC/N=C(\O)CO: barrier 2.06 ± 0.04 eV; reaction energy +0.83 ± 0.03 eV  ([3,3] sigmatropic shift)
- C=NC(=O)CO.CC(O)=C=O: barrier 2.18 ± 0.03 eV; reaction energy +1.50 ± 0.03 eV
- CC(=O)C(=O)C1(O)COCN1: barrier 2.49 ± 0.03 eV; reaction energy -0.29 ± 0.03 eV
- C=NC(=O)C(=O)C(C)=O.CO: barrier 4.22 ± 0.03 eV; reaction energy +0.92 ± 0.03 eV  (loss of methanol)

From C=CCO/N=C(/C)SC
- C=CCC(C)(N=O)SC: barrier 1.81 ± 0.03 eV; reaction energy +0.47 ± 0.03 eV  ([3,3] sigmatropic shift)
- C=CCONC(=C)SC: barrier 2.85 ± 0.03 eV; reaction energy +0.70 ± 0.03 eV  ([1,3] hydrogen shift)